Addition: 6 computed examples (gas phase, no zero-point energy; relative to separate molecules; ±0.8 kcal/mol)

barrier, reaction energy in kcal/mol
- CSC(=O)C=O.NCC1=C(O)C1 → CS[C@](O)(C=O)[C@]1(CN)CC1=O: 15.5, -32.5
- C=C1CON1.C=CC#CCl → C=C/C(=C\Cl)CC1=NOC1: 23.1, -60.2
- CC1=C(F)NC1.S=C=C1CS1 → C[C@]1([C@@]2(C=S)CS2)CN=C1F: 27.8, -51.7
- Cc1noccn(F)o1.N/C(O)=C(\N)Cl → CC1=NOC[C@H]([C@@](N)(Cl)C(N)=O)N(F)O1: 28.5, -45.9
- BrOC1=NCC1.C=C(Cl)N(C)S → CN(S)C(C)(Cl)N1CC=C1OBr: 41.9, -12.2
- C=C(C#N)CC.C=C(S)CC=N → C=C(S)C/C=N/C(=N)C(=C)CC: 54.4, -8.9